Lowest calculated barriers found (electronic energies, gas phase; reactants and products apart; closed-shell steps only; machine-learned potential)

reaction, reaction energy, barrier (kJ/mol)
CON(C)C1CC1=C=C=O>>C=O.CNC1CC1=C=C=O  -73 ± 3  221 ± 9
CON(C)C1CC1=C=C=O>>C=NC1CC1=C=C=O.CO  -66 ± 3  243 ± 9
O=C1NC=NO1.O=NCC1=CPS1>>O=N/C=C1/CPS1.Oc1ncno1  +7 ± 4  119 ± 4